Calculated relative energies of isomers, kcal/mol (gas phase, electronic energies; best shapes found)

C=C1N=NSSC1C < C=C/C(C)=N\N=S=S < C=C1N=[NH+]CC1S[S-] < C=C([N+]#N)C(C)S[S-] < C=C(/N=N\S)C(C)=S < CC1SC/C1=N\N=S
0.0, 6.9 ± 0.6, 12.1 ± 2.1, 17.3 ± 2.1, 19.8 ± 0.6, 22.8 ± 0.6

C=C/C=N\C(=O)F < O=C(F)N1[C@H]2C[C@H]21 < O/C(F)=N\C1C=C1
0.0, 40.9 ± 0.5, 48.5 ± 0.5

CC1=NC(C)C=C1 < C#CC(C)/N=C/C < C#CC(C)NC=C < C=CN1C(=C)C1C
0.0, 40.8 ± 0.5, 46.2 ± 0.5, 51.2 ± 0.5

CC#C/C(C)=C(/C)S < CC#C[C@]1(C)S[C@H]1C < C=CC(C)(S)C#CC
0.0, 1.9 ± 0.6, 8.9 ± 0.6

COC(=O)OC(C)=C=N < C=C([C]N)OC(=O)OC < COC(=O)OC1=C(N)C1
0.0, 19.2 ± 0.6, 24.0 ± 0.6

C[C@@]1(N)[C@@H](N)CC(=O)C[C@H]1Cl < C[C@]12C[C@H](N)[C@](N)(C1)[C@H](Cl)O2 < C[C@@]12N[C@@](C)(C[C@@H]1N)O[C@H]2Cl < C=C1C[C@H](N)[C@@](C)(N)[C@H](Cl)O1 < C=C(C)O[C@@H](Cl)[C@](C)(N)C=N < CC1=[O+][C-](Cl)[C@](C)(N)[C@@H](N)C1
0.0, 5.1 ± 0.8, 10.4 ± 0.8, 20.8 ± 0.8, 32.3 ± 0.8, 65.8 ± 0.8